CC(=O)NCF with 11 partners: lowest calculated barriers found (gas phase, electronic energies; reactants and products apart; closed-shell steps only; machine-learned potential, ±3 kJ/mol)

| partner | products | barrier (kJ/mol) | reaction energy (kJ/mol) |
|---|---|---|---|
| hydrogen bromide | CC(O)(Br)NCF | 43 | 16 |
| phenol | C[C@](O)(NCF)[C@@H]1C=CC=CC1=O | 139 | 78 |
| cyclopentadiene | CC(O)(NCF)C1C=CC=C1 | 142 | -2 |
| methanethiol | C=NC(C)=O.CS.F | 147 | 101 |
| methanol | COC(C)(O)NCF | 154 | -2 |
| hydroxylamine | CC(O)(NCF)ON | 158 | -9 |
| imidazole | CC(O)(NCF)n1ccnc1 | 186 | -3 |
| pyrrole | CC(O)(NCF)n1cccc1 | 197 | 6 |
| 1,3-butadiene | C=CC(C)O/C(C)=N\CF | 213 | 13 |
| 2-methoxybutadiene | C=CC(COC(=C)NCF)OC | 257 | 78 |
| trimethylphosphine | CP(C)CC(C)(O)NCF | 317 | 9 |